Easiest reactions found, calculated (electronic energies, gas phase; relative to separate molecules; ±0.8 kcal/mol)

C#CCC(=N)O.F/C=C1\NS1

| product | barrier (kcal/mol) | reaction energy (kcal/mol) |
|---|---|---|
| N=C(O)C/C=C/C(F)C1=NS1 | 26 | -46 |
| C=C(CC(=N)O)C(F)C1=NS1 | 27 | -47 |
| C#CCC(=O)N[C@H](F)[C@H]1NS1 | 30 | -47 |
| N=C(O)C=C=C[C@H](F)[C@H]1NS1 | 37 | -42 |
| C#C/C=C(/O)N[C@H](F)[C@H]1NS1 | 41 | -30 |